[1,3] shift of a group, calculated barrier and reaction energy (gas phase, electronic energies; closed-shell steps only; from a machine-learned potential)

(barrier, reaction energy; kcal/mol)
C#COC(=S)OC=C=C | C#COC(=S)C(=C)C=O | 45.8 ± 0.7 | -29.6 ± 0.6
C/C(F)=C(/C)C(N)F | C/C(=C\F)C(C)(N)F | 79.4 ± 0.6 | -0.5 ± 0.6
S=C1OCSC2C(Cl)=C12 | S=C1OCSC12C=C2Cl | 39.3 ± 0.7 | -8.2 ± 0.6
C#CC[SiH2]NC | C=C=C[SiH2]NC | 40.3 ± 0.4 | -2.8 ± 0.4
CNC(C=S)(C=C=O)OC | CN/C(C=S)=C/C(=O)OC | 22.1 ± 0.7 | -36.9 ± 0.7
CN/C=C/N(C)OC | C/N=C\C(NC)OC | 35.4 ± 2.1 | -32.1 ± 0.6